Computed reactant, transition state and product (electronic energies, gas phase; ±0.6 kcal/mol)

CC(C)[Si](C)(C)CO → C.CC(C)[Si]1(C)CO1 (loss of methane)

Reactant (Å):
C 0.60 -1.60 1.49
C 0.93 -0.86 0.19
C 0.77 -1.80 -1.01
Si -0.08 0.72 0.03
C 0.53 2.00 1.25
C 0.03 1.40 -1.72
C -1.90 0.37 0.41
O -2.48 -0.64 -0.44
H 1.27 -2.45 1.63
H -0.42 -1.98 1.46
H 0.69 -0.95 2.36
H 1.98 -0.54 0.23
H -0.27 -2.12 -1.11
H 1.07 -1.33 -1.95
H 1.38 -2.70 -0.88
H -0.08 2.90 1.22
H 1.56 2.29 1.03
H 0.51 1.62 2.27
H 1.07 1.57 -2.00
H -0.39 0.71 -2.45
H -0.50 2.35 -1.81
H -2.50 1.29 0.38
H -2.00 -0.01 1.43
H -2.44 -0.31 -1.34

Transition state (Å), 65.3 kcal/mol above it:
C 0.45 -1.75 1.60
C 0.85 -0.92 0.38
C 0.85 -1.80 -0.87
Si -0.29 0.56 0.24
C 0.71 2.09 0.67
C -0.46 1.26 -1.85
C -1.98 0.42 0.89
O -1.87 -0.38 -0.34
H 1.12 -2.61 1.71
H -0.56 -2.14 1.48
H 0.48 -1.18 2.53
H 1.86 -0.53 0.54
H -0.15 -2.18 -1.06
H 1.19 -1.26 -1.76
H 1.52 -2.65 -0.73
H 0.14 3.01 0.57
H 1.63 2.19 0.08
H 1.00 2.00 1.72
H 0.61 1.10 -1.94
H -0.91 0.89 -2.77
H -0.67 2.32 -1.75
H -2.71 1.23 0.82
H -2.20 -0.22 1.74
H -1.27 0.48 -1.22

Product (Å), at 9.9 kcal/mol:
C 0.19 -2.17 1.62
C 0.87 -0.93 1.03
C 1.46 -1.25 -0.35
Si -0.31 0.51 0.92
C 0.49 2.10 0.43
C -0.67 0.98 -2.99
C -1.93 0.47 1.71
O -1.78 0.17 0.25
H 0.88 -3.01 1.65
H -0.67 -2.45 1.01
H -0.17 -1.99 2.64
H 1.69 -0.64 1.70
H 0.67 -1.52 -1.05
H 2.00 -0.40 -0.77
H 2.15 -2.09 -0.29
H -0.27 2.88 0.31
H 1.01 2.00 -0.52
H 1.21 2.43 1.18
H 0.29 0.47 -2.95
H -1.13 0.79 -3.95
H -0.53 2.04 -2.86
H -2.51 1.36 1.88
H -2.29 -0.40 2.26
H -1.31 0.60 -2.19

Changing bonds at start, saddle and product (Å; atoms numbered as listed): Si4–C6 1.87, 2.21, 3.95; O8–H24 0.96, 1.37, 2.52; Si4–O8 2.79, 1.93, 1.66; C6–H24 3.03, 1.29, 1.09


C=C(N)OC(C)C[SiH3] → C/C=C/[SiH3].CC(N)=O

Reactant (Å):
C 2.93 0.13 -0.37
C 1.92 -0.57 0.15
N 1.63 -1.91 -0.11
O 1.03 0.03 1.00
C -0.36 -0.06 0.63
C -1.12 0.55 1.79
C -0.60 0.64 -0.70
Si -2.36 0.53 -1.34
H 3.70 -0.37 -0.94
H 2.99 1.19 -0.21
H 2.36 -2.36 -0.65
H 1.44 -2.43 0.73
H -0.63 -1.12 0.53
H -2.19 0.46 1.64
H -0.84 0.06 2.72
H -0.87 1.61 1.87
H 0.05 0.21 -1.46
H -0.32 1.69 -0.60
H -2.41 1.07 -2.72
H -3.30 1.31 -0.51
H -2.81 -0.88 -1.36

Transition state (Å), 34.3 kcal/mol above it:
C 1.95 0.06 -0.82
C 1.57 -0.87 0.14
N 1.39 -2.20 -0.20
O 1.10 -0.48 1.26
C -0.71 0.25 0.93
C -0.73 1.06 2.18
C -0.67 0.85 -0.35
Si -1.80 0.20 -1.67
H 2.30 -0.27 -1.79
H 2.32 1.01 -0.46
H 2.01 -2.58 -0.90
H 1.24 -2.80 0.59
H -1.13 -0.74 1.00
H -1.75 1.40 2.37
H -0.39 0.48 3.03
H -0.09 1.94 2.07
H 0.48 0.49 -0.83
H -0.56 1.94 -0.32
H -1.25 0.50 -3.01
H -3.14 0.80 -1.59
H -1.92 -1.26 -1.51

Product (Å), at -14.4 kcal/mol:
C 2.31 0.15 -0.66
C 1.71 -0.91 0.22
N 1.13 -1.95 -0.45
O 1.72 -0.86 1.43
C -1.19 0.46 1.02
C -0.74 1.30 2.17
C -1.37 0.89 -0.24
Si -1.86 -0.23 -1.62
H 2.75 -0.27 -1.57
H 3.07 0.69 -0.10
H 0.97 -1.90 -1.44
H 0.59 -2.61 0.09
H -1.36 -0.59 1.24
H -1.47 1.26 2.98
H 0.20 0.90 2.56
H -0.60 2.33 1.87
H 1.53 0.85 -0.94
H -1.18 1.95 -0.44
H -0.77 -0.35 -2.62
H -3.06 0.25 -2.33
H -2.13 -1.58 -1.07

Bond lengths, start to saddle to product (Å; atoms in order): O4–C5 1.45, 1.98, 3.22; C7–H17 1.09, 1.30, 2.98; C1–H17 3.08, 1.53, 1.09